Easiest reactions found, calculated (electronic energies, gas phase; relative to separate molecules; products apart, ions in contact; closed-shell steps only; machine-learned potential)

product, barrier, reaction energy (kcal/mol)

**CCC#CC(C)CC(C)C**
C=C(C)C.CC=C=CCC	59.0 ± 0.4	22.7 ± 0.4
CCC1=CC(C)CC1(C)C	77.8 ± 0.4	-30.6 ± 0.4
CCC1=C[C@H](C)C[C@@H](C)C1	80.0 ± 0.4	-32.4 ± 0.4
CCC#CCC(C)C(C)C	128.2 ± 0.4	0.1 ± 0.4


**COC1=C(Br)NOCP1C**
C=O.CO/C(=P\C)C(=N)Br	14.1 ± 0.7	-7.4 ± 0.7  (retro-[4+2] cycloaddition)
Br.COC1=C=NOCP1C	53.2 ± 0.7	39.1 ± 0.7  (loss of hydrogen bromide)


**C=C(PC)SC.CCNPCBr**
CCN(CC(PC)SC)PCBr	43.9 ± 0.9	-11.4 ± 0.8  (addition)


**CS[C@]12O[C@@]1(F)N[C@H]2O**
CS[C@]1([O-])C(F)=[NH+][C@H]1O	11.4 ± 0.6	4.4 ± 0.6  (ring opening)
CS/C(=C/O)OC(=N)F	49.7 ± 0.6	-27.7 ± 0.7
CS[C@]1(O)C(F)=N[C@H]1O	60.6 ± 0.7	-19.2 ± 0.6


**CC/C(=C\F)CS**
C=C(CC)C(F)S	50.9 ± 0.6	0.3 ± 0.5  ([1,3] shift of a group)
CCC1(CF)CS1	55.6 ± 0.5	-5.0 ± 0.5
C=S.CC/C=C/F	56.9 ± 2.1	29.0 ± 0.5
CC/C(F)=C\CS	112.8 ± 0.5	-1.7 ± 0.5


**CS(=O)(CS(=O)(=O)Cl)=[O+]CO**
C=[OH+].CS(=O)(=O)CS(=O)(=O)Cl	6.4 ± 0.8	-6.3 ± 0.8  (dissociation)


**C#CC1=C(N=C)CSC1**
C1=CCN=C2CSCC=12	30.3 ± 0.6	8.7 ± 0.7  (ring closure (ring of 6))
C#CC(=C)/C(=C\S)N=C	66.9 ± 0.6	19.4 ± 0.6
C=C=C1CSC=C1N=C	78.2 ± 0.6	-1.0 ± 0.6  ([1,5] hydrogen shift)


**CC1(O)BOC1.N=CC1CO1**
C[C@H](C=N)OB1OC[C@]1(C)O	33.5 ± 0.9	-78.0 ± 0.8